Lowest calculated barriers found (gas phase, no zero-point energy; reactants and products apart; closed-shell steps only; machine-learned potential)

CC(O)/C=C\O.FC1C=CN1
1. C[C@H](/C=C\O)O[C@@H]1C[C@H](F)N1; activation energy 35.0 ± 0.8 kcal/mol, ΔE = -28.9 ± 0.8 kcal/mol
2. C[C@H](/C=C\O)O[C@H]1CN[C@H]1F; activation energy 57.8 ± 0.8 kcal/mol, ΔE = -22.9 ± 0.8 kcal/mol

COCO/N=C(/C)F
1. C=C(F)NOCOC; activation energy 73.2 ± 0.6 kcal/mol, ΔE = +18.4 ± 0.6 kcal/mol
2. C=C=NOCOC.F; activation energy 81.6 ± 0.6 kcal/mol, ΔE = +33.6 ± 0.6 kcal/mol

C#CC/N=N/C.C/C=N/C(N)F
1. C=C(C/N=N/C)C(C)/N=C(/N)F; activation energy 37.9 ± 0.8 kcal/mol, ΔE = -45.6 ± 0.8 kcal/mol
2. C=C(C/N=N/C)NC(F)/N=C/C; activation energy 85.0 ± 0.8 kcal/mol, ΔE = -36.7 ± 0.8 kcal/mol

C=C(O)NCC(F)(CC)OC
1. C=C=O.CCC(F)(CN)OC; activation energy 38.0 ± 0.8 kcal/mol, ΔE = +15.7 ± 0.8 kcal/mol
2. C=C([O-])[NH2+]CC(F)(CC)OC; activation energy 39.8 ± 0.8 kcal/mol, ΔE = +17.7 ± 0.8 kcal/mol
3. CCC(F)(CNC(C)=O)OC; activation energy 41.0 ± 0.8 kcal/mol, ΔE = -26.1 ± 0.8 kcal/mol
4. C=C(O)NC/C(=C/C)OC.F; activation energy 52.2 ± 0.8 kcal/mol, ΔE = +21.5 ± 0.8 kcal/mol
5. CCC(F)(C/N=C(/C)O)OC; activation energy 55.7 ± 0.8 kcal/mol, ΔE = -11.3 ± 0.8 kcal/mol
6. C=C=NCC(F)(CC)OC.O; activation energy 63.0 ± 0.8 kcal/mol, ΔE = +23.7 ± 0.8 kcal/mol
7. C#CNCC(F)(CC)OC.O; activation energy 89.9 ± 0.8 kcal/mol, ΔE = +36.1 ± 0.8 kcal/mol

CCNSCCO
1. CCN.OCC=S; activation energy 56.2 ± 0.5 kcal/mol, ΔE = +13.7 ± 0.5 kcal/mol
2. C=CO.CCNS; activation energy 61.5 ± 0.7 kcal/mol, ΔE = +22.6 ± 0.5 kcal/mol
3. C=CSNCC.O; activation energy 69.4 ± 0.5 kcal/mol, ΔE = +12.7 ± 0.5 kcal/mol
4. C=C.NSCCO; activation energy 80.2 ± 0.5 kcal/mol, ΔE = +22.4 ± 0.5 kcal/mol
5. C.C=NSCCO; activation energy 91.0 ± 2.1 kcal/mol, ΔE = +15.6 ± 0.5 kcal/mol
6. C=O.CCNSC; activation energy 93.0 ± 0.5 kcal/mol, ΔE = +21.3 ± 0.5 kcal/mol

[BH3-]/[O+]=C(C)\C=C\C1CC1
1. BO/C(C)=C\CC1CC1; activation energy 14.8 ± 0.6 kcal/mol, ΔE = -29.2 ± 0.6 kcal/mol
2. [BH3-]/[O+]=C(/C)C=C=CCC; activation energy 62.3 ± 0.6 kcal/mol, ΔE = +5.5 ± 0.6 kcal/mol

N/C=C\C(=S)C(=O)O
1. N=C/C=C(\S)C(=O)O; activation energy 10.8 ± 0.6 kcal/mol, ΔE = +8.0 ± 0.6 kcal/mol
2. N/C=C\[C]S.O=C=O; activation energy 40.7 ± 0.6 kcal/mol, ΔE = +48.0 ± 0.6 kcal/mol
3. N=CC=C=S.O=CO; activation energy 73.3 ± 0.6 kcal/mol, ΔE = +38.4 ± 0.6 kcal/mol
4. OC(O)=C1C=CNS1; activation energy 77.1 ± 0.6 kcal/mol, ΔE = +33.2 ± 0.6 kcal/mol
5. OC1(O)NC=CC1=S; activation energy 86.2 ± 0.6 kcal/mol, ΔE = +9.0 ± 0.6 kcal/mol

C=C=C(C=C=N)CCCP
1. C#C/C(=C\C=N)CCCP; activation energy 49.1 ± 0.7 kcal/mol, ΔE = -7.8 ± 0.7 kcal/mol